[1,3] hydrogen shift, calculated barrier (gas phase, no zero-point energy; closed-shell steps only; machine-learned potential)

(barrier; kJ/mol)
C/N=N/[C@@H](C)[C@H](C)Cl>>CN/N=C(/C)C(C)Cl  288 ± 2
C=CN(C=S)OC(O)=S>>C=CN(C=S)OC(=O)S  134 ± 3
OC1=C[C@@H]2O[C@@H](Br)[C@]2(Cl)CN1>>O=C1C[C@@H]2O[C@@H](Br)[C@]2(Cl)CN1  189 ± 3
CC/N=N/C#CN>>C/C=N/NC#CN  271 ± 2
CCC(C)N/C=N/CN>>CCC(C)/N=C/NCN  209 ± 3
CCOC(C)CN=S>>CC/[O+]=C(\C)CN[S-]  177 ± 9
CS(=O)(=O)C(=O)CC(=O)O>>C=S(=O)(O)C(=O)CC(=O)O  264 ± 3
N=C(CCl)CCO>>N/C(=C/Cl)CCO  378 ± 2
C=C1CNC(F)C1=O>>C=C1CNC(F)=C1O  376 ± 2
C=C(CF)SC(=N)O>>C=C(CF)SC(N)=O  141 ± 2